Computed reactions, easiest found (electronic energies, gas phase; relative to the pair in contact; products in contact; ±0.7 kcal/mol)

C[S-].FC(F)(F)OCBr
1. CSCOC(F)(F)F.[Br-]; activation energy 6.1 kcal/mol   ΔE -37.8 kcal/mol  (substitution at carbon)
2. CS.F[C-](F)F.O=CBr; activation energy 55.1 kcal/mol   ΔE +53.0 kcal/mol  (loss of methanethiol)
3. C=O.CSC(F)(F)F.[Br-]; activation energy 58.0 kcal/mol   ΔE -14.1 kcal/mol  (loss of bromide)

CP(C)CBr.C[S-]
1. CSCP(C)C.[Br-]; activation energy 4.7 kcal/mol   ΔE -37.4 kcal/mol  (substitution at carbon)
2. CSP(C)C.[CH2-]Br; activation energy 50.4 kcal/mol   ΔE +31.3 kcal/mol  (substitution at phosphorus)

BrCc1ccco1.C[S-]
1. C=C1OC=CC1SC.[Br-]; activation energy 13.5 kcal/mol   ΔE -18.5 kcal/mol
2. C=C1C=CC(SC)O1.[Br-]; activation energy 13.9 kcal/mol   ΔE -23.0 kcal/mol
3. C#C/C=C\C=O.CS.[Br-]; activation energy 41.2 kcal/mol   ΔE +13.3 kcal/mol  (loss of bromide)